Isomers, calculated energies in kcal/mol (electronic energies, gas phase; best shapes found; ±0.6 kcal/mol)

CCN/C(C=C=O)=C/C#N  0.0
CCNC(=C=C=O)C=C=N  29.7
CCNC1=C=C=NC(=O)C1  46.0

CCC(=O)/N=C\NC  0.0
CC/C(O)=N/C=N\C  15.4
CC/C(=N/C=N)OC  23.9

C/C=C/C(O)CCF  0.0
C=CCC(O)CCF  0.1
C[C@@H]1C[C@H](CCF)O1  6.1
C[C@@H]1[CH-][C@H](CCF)[OH+]1  90.0

CP1CCOC1(C)N  0.0
CPCCOC(C)=N  6.7
CC(=N)P(C)CCO  9.2
C=CP(C)C(C)(N)O  11.4
C=C(N)P(C)CCO  12.5